Calculated relative energies of isomers, eV (gas phase, no zero-point energy; best shapes found; ±0.03 eV)

isomer,energy
C/N=C(/C)C(=O)P(N)C(C)Cl,0.00
C=N/C(C)=C(\O)P(N)C(C)Cl,0.06
C=[NH+]/C(C)=C(\[O-])P(N)C(C)Cl,0.31

isomer,energy
N#CCC1C=C(P)C1(N)N,0.00
C=C=N/C(P)=C/C=C(N)N,0.49
C=C=NC1(P)C=CC1(N)N,1.47